Computed reactant, transition state and product (electronic energies, gas phase; from a machine-learned potential, ±0.4 kcal/mol)

CS(=O)C(F)Cl → C[S+](O)[C-](F)Cl ([1,3] hydrogen shift)

Reactant (Å):
C 0.7 1.1 -0.0
F 0.5 1.3 -1.4
Cl 0.8 2.7 0.8
S -0.8 0.3 0.6
C -0.6 -1.2 -0.4
O -0.5 -0.1 2.0
H 1.5 0.5 0.2
H 0.4 -1.6 -0.2
H -1.4 -1.9 -0.2
H -0.7 -0.9 -1.5

Transition state (Å), 45.0 kcal/mol above it:
C -0.8 -0.6 -0.9
F -0.1 -0.0 -1.9
Cl -1.2 -2.3 -1.3
S 0.2 -0.6 0.8
C 1.2 0.8 0.5
O -1.2 -0.1 1.4
H -1.6 -0.0 0.3
H 0.5 1.6 0.0
H 2.0 0.6 -0.1
H 1.5 1.2 1.5

Product (Å), at 41.2 kcal/mol:
C -0.7 -0.6 -1.0
F 0.2 -0.3 -2.0
Cl -1.2 -2.3 -1.3
S 0.2 -0.6 0.7
C 1.1 0.9 0.5
O -1.1 -0.2 1.4
H -1.7 0.0 0.7
H 0.4 1.6 -0.1
H 2.0 0.7 -0.1
H 1.3 1.3 1.5

Changing bonds at start, saddle and product (Å; atoms numbered as listed): C1–H7 1.09, 1.53, 2.06; O6–H7 2.79, 1.16, 0.99